Calculated relative energies of isomers, kJ/mol (electronic energies, gas phase; best shapes found; ±2 kJ/mol)

isomer,energy
C=C(C)C(=C)C=N,0
CC1=C(C=N)CC1,18
C=C1CC/C1=C/N,33
CC1=CC/C1=C/N,41
C=C=C(C=N)CC,46
C[C@]12C[C@H]1/C2=C\N,151